Easiest reactions found, calculated (gas phase, electronic energies; relative to separate molecules; products apart, ions in contact; closed-shell steps only)

Start: C/C=C(\C)N(C)C

| product | reaction energy (kcal/mol) | barrier (kcal/mol) | kind |
|---|---|---|---|
| C=CC(=C)N(C)C.[H][H] | 34.8 ± 0.5 | 69.6 ± 0.5 | loss of hydrogen |

Start: CC#CCOP(=O)([O-])OC

| product | reaction energy (kcal/mol) | barrier (kcal/mol) | kind |
|---|---|---|---|
| COP1(=O)OC[C-]=C(C)O1 | 23.9 ± 0.7 | 24.5 ± 0.7 | ring closure (ring of 6) |
| C[C-]=C1COP(=O)(O)OC1 | 22.0 ± 0.7 | 64.6 ± 0.7 |  |
| C=O.CC#CCO[PH](=O)[O-] | 32.4 ± 0.7 | 79.5 ± 0.7 | loss of formaldehyde |

Start: C[BH2-]N(C#[S+])C[N+](=O)[O-]

| product | reaction energy (kcal/mol) | barrier (kcal/mol) | kind |
|---|---|---|---|
| CBN(C=S)C[N+](=O)[O-] | -43.7 ± 0.7 | 9.4 ± 0.6 | [1,3] hydrogen shift |
| BN(C[N+](=O)[O-])C(C)=S | -34.6 ± 0.6 | 22.0 ± 0.6 | [1,3] shift of a group |
| C=[N+]([BH2-]C)C(=S)ON=O | 2.0 ± 0.6 | 35.5 ± 0.6 | [2,3] sigmatropic shift |
| C[BH2-]N(C#[S+])/C=[N+](\[O-])O | 9.4 ± 0.6 | 63.1 ± 0.6 | [1,3] hydrogen shift |

Start: C=C(Cl)/N=C/N.ClC=C=C1CN1

| product | reaction energy (kcal/mol) | barrier (kcal/mol) | kind |
|---|---|---|---|
| CC(Cl)(/N=C/N)/C(=C\Cl)C1=NC1 | -43.3 ± 0.8 | 28.5 ± 0.9 | addition |
| C=C(Cl)[N-]C(N)/C(=C\Cl)C1=[NH+]C1 | 17.1 ± 2.2 | 28.9 ± 0.8 | addition |

Start: CC[C@H]1C[C@@]1(C)CBr

| product | reaction energy (kcal/mol) | barrier (kcal/mol) | kind |
|---|---|---|---|
| C=C(CC)C(C)CBr | -4.5 ± 0.6 | 68.5 ± 0.6 |  |
| C=C(CBr)C(C)CC | -4.4 ± 0.6 | 76.0 ± 2.1 |  |

Start: CN[C@]12C[C@H](C)O[C@H]1O2

| product | reaction energy (kcal/mol) | barrier (kcal/mol) | kind |
|---|---|---|---|
| C/N=C1\C[C@H](C)O[C@H]1O | -13.4 ± 0.6 | 20.7 ± 0.6 |  |
| CN[C@]1(C=O)C[C@H](C)O1 | 1.5 ± 0.7 | 25.8 ± 0.7 |  |
| CNC1=C[C@H](C)O[C@H]1O | -13.5 ± 0.6 | 39.5 ± 0.6 |  |
| CNC(=O)[C@H]1C[C@H](C)O1 | -18.1 ± 0.6 | 58.0 ± 0.6 |  |
| C=CC[C@]1(NC)O[C@@H]1O | 12.4 ± 0.7 | 68.4 ± 0.6 |  |
| C/N=C1/CC(C)OCO1 | -13.4 ± 0.6 | 86.0 ± 2.1 |  |

Start: C=C(C)C1[SiH2]C2=CCN21

| product | reaction energy (kcal/mol) | barrier (kcal/mol) | kind |
|---|---|---|---|
| C=CC1=NC(C(=C)C)[SiH2]1 | -31.7 ± 0.6 | 17.0 ± 0.6 | ring opening |
| CC1=C[SiH2]C2=NCC2C1 | -42.5 ± 0.7 | 26.7 ± 0.7 | [3,3] sigmatropic shift |
| CC(C)=C[SiH2]C1=CC=N1 | 5.0 ± 0.6 | 54.8 ± 0.6 |  |

Start: C/N=N/C(C)Br.O=C(O)CCF

| product | reaction energy (kcal/mol) | barrier (kcal/mol) | kind |
|---|---|---|---|
| C/C(Br)=N/N(C)C(O)(O)CCF | -2.8 ± 0.8 | 41.8 ± 0.9 | addition |
| C=NN(C(C)Br)C(O)(O)CCF | 2.3 ± 0.8 | 43.6 ± 0.9 | addition |
| C/N=[NH+]/C(C)Br.[O-]/C(O)=C\CF | 42.7 ± 0.9 | 44.2 ± 0.8 | hydrogen transfer between molecules |
| C/N=N/C(Br)CCCC(=O)O.F | -11.8 ± 0.8 | 90.5 ± 0.9 |  |
| CC(Br)NN(C)OC(=O)CCF | 20.0 ± 0.8 | 91.4 ± 0.8 | addition |

Start: C[C@]1(Cl)NC[C@H](Cl)[C@]1(O)Cl

| product | reaction energy (kcal/mol) | barrier (kcal/mol) | kind |
|---|---|---|---|
| CC1=NC[C@H](Cl)[C@]1(O)Cl.Cl | 9.1 ± 0.7 | 18.0 ± 0.7 | loss of hydrogen chloride |
| C[C@]1(Cl)NC[C@H](Cl)C1=O.Cl | 6.2 ± 0.7 | 39.9 ± 0.7 | loss of hydrogen chloride |
| C[C@]1(Cl)NC=C[C@]1(O)Cl.Cl | 15.0 ± 0.7 | 65.1 ± 0.7 | loss of hydrogen chloride |
| C[C@]1(Cl)NC[C@@H](O)C1(Cl)Cl | 6.0 ± 0.7 | 68.2 ± 0.7 |  |
| C[C@]1(Cl)N[C@H](Cl)C[C@]1(O)Cl | -3.8 ± 0.7 | 68.9 ± 0.7 |  |

Start: CC[C@H](CC=S)[C@@H](C)CC

| product | reaction energy (kcal/mol) | barrier (kcal/mol) | kind |
|---|---|---|---|
| C=CS.CC/C=C(/C)CC | 21.5 ± 0.7 | 46.2 ± 0.7 |  |
| CC[C@@H]1CC(S)C[C@H]1CC | -17.7 ± 0.7 | 57.4 ± 0.7 |  |
| C=C(CC)C(C)CC.C=S | 24.9 ± 0.7 | 60.1 ± 0.7 |  |

Start: CSC1=C(C)N1.N#CC1O[SiH2]1

| product | reaction energy (kcal/mol) | barrier (kcal/mol) | kind |
|---|---|---|---|
| CSC1=C(C)N1C(C#N)[SiH2]O | -55.6 ± 0.8 | 24.7 ± 0.8 |  |
| CS[C@]1(N=C=C2O[SiH2]2)N[C@@H]1C | -25.4 ± 0.8 | 26.8 ± 0.8 | addition |

Start: C=C(OC)C(N)(Cl)C=C=S

| product | reaction energy (kcal/mol) | barrier (kcal/mol) | kind |
|---|---|---|---|
| C=C(OC)/C(N)=C\C#[S+].[Cl-] | 1.1 ± 0.7 | 19.6 ± 0.7 | dissociation |
| C=C(OC)C(N)=C=C=S.Cl | 14.9 ± 0.7 | 22.0 ± 0.7 | loss of hydrogen chloride |